Isomers, calculated energies in kcal/mol (electronic energies, gas phase; best shapes found; ±0.5 kcal/mol)

isomer,energy
CC1=CCCO[SiH2]1,0.0
C/C=C1\CCO[SiH2]1,5.7
CC#CCCO[SiH3],37.2
CC1=CC1CO[SiH3],57.4